Isomers, calculated energies in kcal/mol (electronic energies, gas phase; best shapes found; from a machine-learned potential, ±0.6 kcal/mol)

isomer,energy
C[C@@H]1[C@@H](CS)OC[C@H]1F,0.0
C[C@H](/C=C/S)[C@H](F)CO,8.7
C/C(=C\CS)C(F)CO,10.1
CCC(F)CO/C=C/S,16.1